Calculated reaction path (gas phase, no zero-point energy; machine-learned potential, ±0.02 eV)

CNNC1=CS1 → CN[NH+]=C=C[S-] (ring opening)

Reactant (Å):
C -1.51 0.26 0.22
N -0.58 1.15 -0.48
N 0.76 1.00 -0.08
C 1.33 -0.22 -0.02
C 1.37 -1.47 -0.30
S 2.88 -0.85 0.62
H -1.25 -0.80 0.13
H -1.52 0.53 1.28
H -2.50 0.42 -0.19
H -0.62 0.98 -1.48
H 1.07 1.68 0.59
H 1.03 -2.39 -0.74

Transition state (Å), 0.21 eV above it:
C -1.23 0.32 0.82
N -0.85 1.05 -0.39
N 0.55 1.01 -0.64
C 1.23 -0.14 -0.57
C 1.52 -1.36 -0.83
S 2.04 -1.44 0.87
H -0.89 -0.72 0.83
H -0.81 0.83 1.69
H -2.32 0.35 0.89
H -1.28 0.62 -1.20
H 1.02 1.84 -0.31
H 1.48 -2.08 -1.62

Product (Å), at -0.36 eV:
C -1.06 0.68 1.14
N -0.80 0.57 -0.30
N 0.58 0.85 -0.55
C 1.47 0.04 -0.97
C 1.28 -1.33 -1.17
S 1.25 -2.42 0.07
H -0.43 0.01 1.73
H -0.91 1.70 1.46
H -2.11 0.43 1.31
H -0.91 -0.40 -0.58
H 0.79 1.83 -0.38
H 1.29 -1.67 -2.21

Changing bonds at start, saddle and product (Å; atoms numbered as listed): C4–S6 1.80, 2.11, 2.69